Calculated relative energies of isomers, kcal/mol (gas phase, no zero-point energy; best shapes found; ±0.6 kcal/mol)

O=C(F)COC(F)(F)F  0.0
FC1(F)COC(F)(F)O1  0.5
O=C(CF)OC(F)(F)F  3.5
O/C(F)=C\OC(F)(F)F  22.0
O/C(F)=C/OC(F)(F)F  24.7